Calculated barriers for different R in [R]C(=O)CCC=O (electronic energies, gas phase; lowest routes found)

R = hydroxy: O=CCCC(=O)O → OC1=CCC(O)O1

R,barrier / kJ/mol,reaction energy / kJ/mol
acetoxy,218 ± 2,62 ± 2
trifluoromethyl,186 ± 3,8 ± 3
hydroxy,221 ± 1,92 ± 1
carbamoyl,190 ± 3,17 ± 3
methoxy,226 ± 1,92 ± 1
isopropyl,191 ± 2,21 ± 2
4-chlorophenyl,189 ± 4,18 ± 4
silyl,176 ± 2,-11 ± 2
cyclobutyl,193 ± 2,23 ± 2
fluoromethyl,190 ± 2,21 ± 2
2-thienyl,193 ± 3,24 ± 3
2-oxopropyl,192 ± 2,20 ± 2
dihydroxyboryl,173 ± 3,-11 ± 3
ethyl,195 ± 2,22 ± 1
chloromethyl,192 ± 2,20 ± 2
mercapto,204 ± 2,52 ± 2
dimethylamino,202 ± 3,74 ± 3
trimethylsilyl,176 ± 3,-7 ± 3
methoxycarbonyl,190 ± 2,6 ± 2
amino,210 ± 2,80 ± 2
methylthio,208 ± 2,60 ± 2
chloro,210 ± 2,62 ± 2
vinyl,187 ± 1,9 ± 1
propynyl,191 ± 2,14 ± 2
methoxymethyl,192 ± 2,23 ± 2
ethynyl,190 ± 1,10 ± 1
methylsulfinyl,195 ± 3,36 ± 3
cyanomethyl,199 ± 3,19 ± 3
2-hydroxyethyl,198 ± 2,29 ± 2
benzyl,194 ± 2,22 ± 2
4-pyridyl,189 ± 4,12 ± 4
fluoro,222 ± 2,87 ± 2
trifluoromethoxy,217 ± 3,80 ± 3
cyclopropyl,192 ± 2,30 ± 2
propargyl,193 ± 2,21 ± 2
isopropenyl,193 ± 2,14 ± 2
bromo,209 ± 2,64 ± 2
oxiranyl,197 ± 2,28 ± 2
cyano,184 ± 2,2 ± 2
methyl,192 ± 1,20 ± 1
phenyl,190 ± 2,19 ± 2